Easiest reactions found, calculated (gas phase, no zero-point energy; products apart; ±0.7 kcal/mol)

{
 "reactant": "C[C@@H]([SiH2]C[SiH3])[C@](C)(O)C=O",
 "reactions_kcal_mol": [
  {
   "product": "C[C@H]1[Si@@H](C[SiH3])OC[C@@]1(C)O",
   "barrier": 41,
   "reaction_energy": -37
  },
  {
   "product": "C/C=C(\\C)C=O.O[SiH2]C[SiH3]",
   "barrier": 42,
   "reaction_energy": -15
  },
  {
   "product": "C/C(O)=C/O.C=C[SiH2]C[SiH3]",
   "barrier": 52,
   "reaction_energy": 31
  },
  {
   "product": "C/C(C=O)=C(/C)[SiH2]C[SiH3].O",
   "barrier": 68,
   "reaction_energy": 12,
   "type": "loss of water"
  },
  {
   "product": "C=C(C=O)C(C)[SiH2]C[SiH3].O",
   "barrier": 73,
   "reaction_energy": 11,
   "type": "loss of water"
  },
  {
   "product": "CC(=C=O)C(C)[SiH2]C[SiH3].O",
   "barrier": 82,
   "reaction_energy": 16,
   "type": "loss of water"
  }
 ]
}